Isomers, calculated energies in kcal/mol (electronic energies, gas phase; best shapes found; from a machine-learned potential, ±0.6 kcal/mol)

CC1(O)CN=C(N)C1  0
CC(CO)CN=C=N  23
CC1(CO)CNC1=N  23
CC1(CO)CN=C1N  26
C=N/C(N)=C(\C)CO  33

C=C1C[C@@H](C)[C@H](Br)C1  0
C=C1C[C@@H](C)C[C@@H]1Br  1
C=C(C)C(Br)/C=C/C  16
C=C(C)C/C(C)=C/Br  16
C=CCC(Br)C(=C)C  18

C=C(S)C(=C=O)CO  0
C=C=C=C(S)OCO  35
C=C(S)C#COCO  35
CC(S)=C=C1OC1O  37

CC1ON=C[SiH2]N1C=O  0
C=CN(C=O)[SiH2]/C=N\O  7
C=CN(C=O)[SiH2]CN=O  21
C=CO/N=C\[SiH2]/N=C/O  21